Loss of isocyanic acid: 6 computed examples (electronic energies, gas phase; products apart; closed-shell steps only; ±0.6 kcal/mol)

barrier, reaction energy in kcal/mol
- [BH3-][N+]#CC(N)=O → N=C=O.[BH3-][N+]#C: 53.0, 12.4
- CC(C)C(N)COC#N → C=C(N)C(C)C.N=C=O: 35.7, -13.0
- C#C/C(C)=C(\N)C(N)=O → C#C/C(C)=C\N.N=C=O: 76.7, 16.9
- NC(=O)/C(Cl)=C(\O)CBr → N=C=O.O/C(=C/Cl)CBr: 102.7, 27.9
- CCCC(O)(Cl)OC#N → CCCC(=O)Cl.N=C=O: 18.1, -21.9
- NC(=O)/C=C/NO → C=CNO.N=C=O: 70.6, 20.6